Partners for O=C/C=C/CC(=O)O: lowest calculated barriers found (gas phase, no zero-point energy; relative to separate molecules; ±0.6 kcal/mol)

| partner | products | barrier (kcal/mol) | reaction energy (kcal/mol) |
|---|---|---|---|
| phosphaethene | O=C(O)CC1C=COPC1 | 12.6 | -45.6 |
| cyclopentadiene | O=C[C@H]1[C@H](CC(=O)O)[C@H]2C=C[C@@H]1C2 | 14.4 | -26.1 |
| ammonia | NC(/C=C\O)CC(=O)O | 20.2 | -9.0 |
| 2-methoxybutadiene | COC1=CC[C@H](CC(=O)O)[C@@H](C=O)C1 | 22.2 | -41.8 |
| water | O=C(O)CC(O)/C=C\O | 23.2 | -8.8 |
| silane | O=C(O)CC/C=C\O[SiH3] | 28.1 | -41.5 |
| methylamine | CNC(O)(O)C/C=C/C=O | 33.4 | -0.3 |
| hydrogen sulfide | O=C(O)C/C=C/C(O)S | 34.9 | -8.3 |